Isomers by computed energy, kJ/mol (gas phase, electronic energies; best shapes found; ±2 kJ/mol)

| isomer | energy |
|---|---|
| O=[N+]([O-])COS(=O)(=O)[O-] | 0 |
| O=NOCOS(=O)(=O)[O-] | 8 |
| O=S(=O)([O-])O/C=[N+](/[O-])O | 40 |
| O=S(=O)([O-])O/C=[N+](\[O-])O | 62 |

---

| isomer | energy |
|---|---|
| C[C@@]1(O)OCS[C@@H]1O | 0 |
| CC(=O)C(O)SCO | 20 |
| CC(O)(C=O)OCS | 48 |

---

| isomer | energy |
|---|---|
| N#CCC(C#N)CCl | 0 |
| N#CCCC(Cl)C#N | 2 |
| N#CC1(Cl)CCC1=N | 94 |
| N#CC(Cl)CC=C=N | 108 |

---

| isomer | energy |
|---|---|
| COC1(C)CCCC1=O | 0 |
| CO[C@@]1(C)C=CC[C@@H]1O | 66 |
| CO[C@@H](C)[C@H]1CCC1=O | 81 |
| C=CC(C)(OC)C(=C)O | 116 |
| CO[C@@]1(C)[C@H]2CC[C@]21O | 177 |
| CC[C@H]1C(=O)[C@@]1(C)OC | 178 |